Calculated reactions (electronic energies, gas phase; closed-shell steps only; machine-learned potential)

reaction, barrier (kJ/mol)
CCC(=O)CC(=O)c1ccc(F)cc1>>CCC(=O)C=C=O.Fc1ccccc1  373 ± 4
CC(=O)NC(=O)CC(=O)N(C)C>>C/C(O)=[NH+]/C([O-])=C\C(=O)N(C)C  152 ± 4
CC(=O)NC(=O)CC(=O)N(C)C>>CC(=O)N/C([O-])=C\C(=O)[NH+](C)C  290 ± 4
CC(=O)NC(=O)CC(=O)N(C)C>>C.CN(C)C(=O)CC(=O)N=C=O  385 ± 4
O=CC(=O)CC(=O)c1ccccc1>>O=C1CC(=O)[C@@H]2O[C@H]3C=C[C@@H]2C=C13  259 ± 2
C#CCC(=O)CC(=O)CO>>O=C1C=C=CC(O)(CO)C1  220 ± 2
C#CCC(=O)CC(=O)CO>>C=C=C.O=C=CC(=O)CO  243 ± 2
C#CCC(=O)CC(=O)CO>>C#CCC(=O)/C=C(\O)CO  259 ± 2
C#CCC(=O)CC(=O)CO>>O=C(CO)CC1C=C=CO1  284 ± 2
C#CCC(=O)CC(=O)CO>>C#CCC(=O)C/C(O)=C\O  296 ± 2
O=C(F)CC(=O)F>>C=C=O.O=C(F)F  235 ± 2
O=C(F)CC(=O)F>>F.O=C=CC(=O)F  246 ± 2
O=C(F)CC(=O)F>>O=C(F)/C=C(/O)F  288 ± 2
O=C(F)CC(=O)F>>O=C(F)/C=C(\O)F  291 ± 2
O=C(F)CC(=O)F>>C=C(F)OC(=O)F  306 ± 2
O=C(F)CC(=O)F>>O=C(F)CF.[C-]#[O+]  414 ± 2
C=CCC(=O)CC(=O)S>>C=CCC(=C)O.O=C=S  112 ± 3
C=CCC(=O)CC(=O)S>>C=CCC(=O)CC(O)=S  137 ± 3
C=CCC(=O)CC(=O)S>>CC1CC(=O)C=C(S)O1  203 ± 3
C=CCC(=O)CC(=O)S>>C=C/C=C(/O)CC(=O)S  280 ± 3